Lowest calculated barriers found (electronic energies, gas phase; closed-shell steps only)

O=C1C[C@H]2N[C@H]2S1
1. OC(=S)CC1C=N1; barrier 2.58 ± 0.02 eV; ΔE 1.30 ± 0.02 eV
2. O=C1C[CH-][NH+]=CS1; barrier 2.73 ± 0.09 eV; ΔE 0.77 ± 0.02 eV
3. O=C=C[C@H]1N[C@H]1S; barrier 2.93 ± 0.02 eV; ΔE 1.32 ± 0.02 eV
4. O=C(S)CC1C=N1; barrier 3.00 ± 0.02 eV; ΔE 1.21 ± 0.02 eV
5. C=C(O)SC1C=N1; barrier 3.00 ± 0.02 eV; ΔE 1.94 ± 0.02 eV
6. OC1=C[C@H]2N[C@H]2S1; barrier 3.31 ± 0.02 eV; ΔE 0.77 ± 0.02 eV
7. NC1C=CC(=O)S1; barrier 3.45 ± 0.02 eV; ΔE -0.71 ± 0.02 eV
8. O[C@]12C[C@@H]3[C@H](S1)N32; barrier 4.04 ± 0.02 eV; ΔE 1.74 ± 0.02 eV